Hydrogen transfer between molecules: 4 computed examples (electronic energies, gas phase; relative to separate molecules)

(barrier; kcal/mol)
- C[C@@H]1[C@@H]2CN1N2.S=CC1=CS1 → C[C@@H]1[C@@H]2C[N+]1=N2.[S-]/C=C1\CS1: 26.1 ± 2.2
- BCC(=C)C=N.SC1=NC12CO2 → BCC(=C)C=[NH2+].[S-]C1=NC12CO2: -1.9 ± 0.9
- BrC1N=NCO1.SN=C1CCC1 → BrC1N=[NH+]CO1.[S-]N=C1CCC1: 26.2 ± 0.9
- C=c1nnoc1=C.CC1NCO1 → C=C1O[N-]N=C1C.CC1[NH+]=CO1: 32.8 ± 2.2